Computed reactions, easiest found (electronic energies, gas phase; reactants and products apart; ±3 kJ/mol)

Start: CO.S=C=NCC1CC1
1. CO/C(S)=N\CC1CC1; Ea = 165 kJ/mol, ΔE = -3 kJ/mol
2. OCN(C=S)CC1CC1; Ea = 282 kJ/mol, ΔE = -67 kJ/mol

---

Start: CO.OCN=C=S
1. CO/C(S)=N/CO; Ea = 128 kJ/mol, ΔE = -34 kJ/mol

---

Start: CC(=O)CN=C=S.CO
1. COC(C)(O)CN=C=S; Ea = 136 kJ/mol, ΔE = -58 kJ/mol
2. CO/C(S)=N\CC(C)=O; Ea = 160 kJ/mol, ΔE = -14 kJ/mol

---

Start: CO.FC(F)(F)OCN=C=S
1. CO/C(S)=N\COC(F)(F)F; Ea = 147 kJ/mol, ΔE = -22 kJ/mol
2. COCN=C=S.OC(F)(F)F; Ea = 213 kJ/mol, ΔE = -25 kJ/mol
3. OC/C(S)=N\COC(F)(F)F; Ea = 320 kJ/mol, ΔE = -22 kJ/mol

---

Start: CO.S=C=NCCCl
1. CO/C(S)=N\CCCl; Ea = 151 kJ/mol, ΔE = -13 kJ/mol

---

Start: CC(=O)NCN=C=S.CO
1. COC(=S)NCNC(C)=O; Ea = 138 kJ/mol, ΔE = -107 kJ/mol
2. COC(C)(O)NCN=C=S; Ea = 160 kJ/mol, ΔE = 6 kJ/mol
3. COS/C=N/CNC(C)=O; Ea = 311 kJ/mol, ΔE = 52 kJ/mol